Isomers by computed energy, kJ/mol (electronic energies, gas phase; best shapes found; ±2 kJ/mol)

isomer,energy
C/C(C=O)=C/C(C)S,0
CO[C@@H]1C=C[C@@H](C)S1,12
COCC1=CC(C)S1,94
COC=C=CC(C)S,144

---

isomer,energy
Cc1c[nH]cc1S,0
CC1=CNCC1=S,26
CC1=C(S)C=NC1,46